Computed reactions, easiest found (electronic energies, gas phase; products apart; closed-shell steps only; machine-learned potential)

From CCC(Br)CSC

| product | barrier (kJ/mol) | reaction energy (kJ/mol) | kind |
|---|---|---|---|
| Br.CC/C=C/SC | 213 ± 2 | 89 ± 2 | loss of hydrogen bromide |
| Br.C/C=C/CSC | 228 ± 2 | 82 ± 2 | loss of hydrogen bromide |
| Br.C/C=C\CSC | 231 ± 2 | 92 ± 2 | loss of hydrogen bromide |
| CSCCC(C)Br | 290 ± 2 | -4 ± 2 |  |

From CCN1CN2OC2O1

| product | barrier (kJ/mol) | reaction energy (kJ/mol) | kind |
|---|---|---|---|
| CCN([O-])/C=[NH+]/C=O | 149 ± 2 | -246 ± 2 |  |
| CCN1CNC(=O)O1 | 179 ± 9 | -288 ± 2 |  |
| CCN1C=NC(O)O1 | 200 ± 9 | -217 ± 2 |  |

From C#CC1CN=CC1(C)C

| product | barrier (kJ/mol) | reaction energy (kJ/mol) | kind |
|---|---|---|---|
| C=C=CC/N=C\C(=C)C | 236 ± 3 | 94 ± 3 |  |
| C=C1[C@H]2[C@@H]1N=CC2(C)C | 317 ± 9 | 21 ± 3 |  |
| C#CC1C=[NH+][CH-]C1(C)C | 320 ± 3 | 159 ± 3 | [1,2] hydrogen shift |
| C.C#CC1C=NC=C1C | 335 ± 3 | 81 ± 3 | loss of methane |
| C=NC1C=C=CC1(C)C | 370 ± 3 | 222 ± 9 | [3,3] sigmatropic shift |